Calculated relative energies of isomers, kcal/mol (gas phase, electronic energies; best shapes found; machine-learned potential, ±0.6 kcal/mol)

C=C(C)/C(O)=C/C(=O)CC#CC < C=C(C)C(=O)/C=C(\O)CC#CC < CC#CCC(=O)C1C(=O)C1(C)C
0, 1, 27

---

CC(=O)[C@@]([SiH3])(Br)[C@]1(C)NCS1 < C=C(O)[C@@]([SiH3])(Br)[C@]1(C)NCS1 < CC(=O)C([SiH3])(Br)/C(C)=[NH+]/C[S-] ≈ C=[NH+][C@](C)([S-])[C@]([SiH3])(Br)C(C)=O
0, 13, 15, 15

---

CSC1=C(CN)C(=S)C1 < C=C(SC)C(=C=S)CN < CS/C(C)=C1\C(=S)C1N
0, 8, 21

---

C=NSC(=O)CN < N=COC(=S)CN < N/C=C1\OCNS1
0, 1, 6

---

FC(F)(F)OC1=CCC=C1 < FC(F)(F)OC1C=CC=C1 < FC(F)(F)O/C=C1\C=CC1 < FC(F)(F)O[C@H]1[C@@H]2C=C[C@@H]21
0, 5, 30, 48

---

O[C@H]1OC[C@H]2CC[C@H]21 < O=C[C@@H]1CC[C@@H]1CO < O/C=C1/CCC1CO
0, 6, 14

---

CC1=CC(C)CC(O)=C1N < CC1=CC(C)=C(N)C(O)C1 < CC(C)=C/C(C)=C(/N)C=O < C=C(C)C/C(C)=C(/N)C=O ≈ CC1=C[C@@H](C)[C@]2(N)O[C@@H]2C1
0, 1, 9, 13, 13

---

CC1(Cl)CN=C(F)SC1 < CC(Cl)(CF)CN=C=S < CC1(Cl)CN(C(F)=S)C1 < CC1(CCl)CN1C(F)=S
0, 6, 17, 27

---

C1=CC(C2CC2)C=C1 < C1=C/C(=C/C2CC2)C1 < C1=CC(C=C2CC2)C1 < C1=C[C@H]2[C@@H]1[C@H]2C1CC1 < C1=CC(CC2CC2)=C1
0, 26, 39, 47, 62

---

CSC(=O)/C=C(\C)CO < CSC(=O)CC1(C)CO1 < C=C(/C=C(\O)SC)CO < CSC1=CC(C)(CO)O1
0, 10, 19, 30